Loss of hydrogen bromide, calculated (electronic energies, gas phase; products apart; closed-shell steps only; ±0.03 eV)

(barrier, reaction energy; eV)
CO[C@]1(O)B(C)OCO[C@H]1Br | Br.COC1(O)[C]OCOB1C | 3.48 | 2.84
N#CSC[C@H]1C[C@@H](Br)O[C@H]1S | Br.N#CSC[C@H]1C=CO[C@H]1S | 1.56 | 0.86
C=CC(Br)(Br)OC | Br.C=C=C(Br)OC | 2.03 | 1.52
C=C(Br)COC(=N)N | Br.C#CCOC(=N)N | 3.25 | 1.47
C/C=C(\CBr)C(C)C | Br.C=CC(=C)C(C)C | 1.74 | 0.83
CCC/C(Br)=C(/Br)CC | Br.CC=C=C(Br)CCC | 2.98 | 1.30